Computed reactions, easiest found (gas phase, no zero-point energy)

reactant: C=C1C(CBr)=CCC1(C)S
product: C[C@@]12CC=C(CBr)[C@]1(C)S2
barrier: 1.92 ± 0.03 eV
reaction energy: -0.18 ± 0.03 eV

reactant: C=C1C(CBr)=CCC1(C)S
product: CC12CCC(CBr)=C1CS2
barrier: 2.09 ± 0.09 eV
reaction energy: +0.35 ± 0.03 eV

reactant: C=C1C(CBr)=CCC1(C)S
product: CC1=C(CBr)C=CC1(C)S
barrier: 3.41 ± 0.03 eV
reaction energy: -0.09 ± 0.03 eV